Calculated reactions, lowest barriers found (electronic energies, gas phase; products apart; closed-shell steps only)

reaction, barrier, reaction energy (kJ/mol)
O/N=C/Cc1ccc(F)cc1 >> N#CCc1ccc(F)cc1.O  259 ± 3  -130 ± 3
O/N=C/Cc1ccc(F)cc1 >> O/N=C/[C@@H]1[C@H]2C=C(F)C=C[C@H]21  314 ± 9  147 ± 3
O/N=C/Cc1ccc(F)cc1 >> O=NCCc1ccc(F)cc1  322 ± 3  66 ± 3
O/N=C/Cc1ccc(F)cc1 >> O=N[C@H]1C[C@]12C=CC(F)=CC2  341 ± 3  223 ± 3
O/N=C/Cc1ccc(F)cc1 >> O/N=C/C=C1/C=CC(F)=CC1  398 ± 3  106 ± 3
OC/C(=N/O)C(F)F >> F.O=N/C(=C/F)CO  208 ± 2  122 ± 2
OC/C(=N/O)C(F)F >> [O-]/[NH+]=C(/CO)C(F)F  257 ± 2  39 ± 2
OC/C(=N/O)C(F)F >> ONC1(C(F)F)CO1  269 ± 2  81 ± 2
OC/C(=N/O)C(F)F >> O/C=C(/NO)C(F)F  280 ± 2  35 ± 2
O/N=C(/Cc1ccc(Cl)cc1)C(F)(F)F >> F.O=NC(Cc1ccc(Cl)cc1)=C(F)F  229 ± 4  158 ± 4
O/N=C(/Cc1ccc(Cl)cc1)C(F)(F)F >> O=N[C@]1(C(F)(F)F)C[C@@]12C=CC(Cl)=CC2  339 ± 4  213 ± 4